Lowest calculated barriers found (electronic energies, gas phase; reactants and products apart; closed-shell steps only)

From C[C@](O)(F)[C@]12CN=C[C@H]1C2
* CC(=O)[C@]12CN=C[C@H]1C2.F, Ea = 40.0 ± 0.7 kcal/mol, reaction energy 8.5 ± 0.7 kcal/mol
* C[C@@]1(F)O[C@]12CCC=NC2, Ea = 66.1 ± 0.7 kcal/mol, reaction energy 7.2 ± 0.7 kcal/mol
* C.O=C(F)[C@]12CN=C[C@H]1C2, Ea = 87.0 ± 0.7 kcal/mol, reaction energy 3.7 ± 0.7 kcal/mol

---

From CN(C)CC=O.N/C(O)=C1\NO1
* CN(C)C[C@H](O)[C@@]1(C(=N)O)NO1, Ea = 7.9 ± 0.8 kcal/mol, reaction energy -49.3 ± 0.8 kcal/mol
* CN(C)C[C@H](O)[C@]1(C(=N)O)NO1, Ea = 13.0 ± 0.8 kcal/mol, reaction energy -48.5 ± 0.8 kcal/mol
* CN(C)CC(O)O/C(N)=C1/NO1, Ea = 35.0 ± 0.8 kcal/mol, reaction energy -13.9 ± 0.8 kcal/mol

---

From CC#CN(SC)C(F)=C=O
* C=S.CC#C/N=C(\F)C=O, Ea = 32.5 ± 0.7 kcal/mol, reaction energy -8.9 ± 0.7 kcal/mol
* C=S.CC=C=NC(F)=C=O, Ea = 33.6 ± 0.7 kcal/mol, reaction energy 3.8 ± 0.7 kcal/mol

---

From CC1(O)CCNNS1
* CC(O)(S)CCN=N, Ea = 42.4 ± 2.1 kcal/mol, reaction energy 6.1 ± 0.6 kcal/mol
* CC(=O)CCNNS, Ea = 50.4 ± 0.6 kcal/mol, reaction energy 8.4 ± 0.6 kcal/mol
* C=C1CCNNS1.O, Ea = 78.2 ± 0.6 kcal/mol, reaction energy 17.8 ± 0.6 kcal/mol
* C=NNSC(C)(C)O, Ea = 113.0 ± 0.6 kcal/mol, reaction energy 9.7 ± 0.6 kcal/mol

---

From CC(=O)CP(C)(C)=O
* C=C1CP(C)(C)(O)O1, Ea = 44.2 ± 0.6 kcal/mol, reaction energy 31.9 ± 0.6 kcal/mol
* C/C(O)=C/P(C)(C)=O, Ea = 48.8 ± 0.6 kcal/mol, reaction energy 0.8 ± 0.6 kcal/mol
* C=C(C)OP(C)(C)=O, Ea = 55.2 ± 0.6 kcal/mol, reaction energy -3.1 ± 0.6 kcal/mol
* C=P(C)(O)CC(C)=O, Ea = 58.0 ± 0.6 kcal/mol, reaction energy 37.4 ± 0.6 kcal/mol
* C=C=O.C=P(C)(C)O, Ea = 61.8 ± 0.6 kcal/mol, reaction energy 65.1 ± 0.6 kcal/mol
* C=P1(C)CC(C)(O)O1, Ea = 64.2 ± 0.6 kcal/mol, reaction energy 48.7 ± 0.6 kcal/mol

---

From S/C=N\C1=CCNO1
* S=C/N=C1\CCNO1, Ea = 16.1 ± 0.6 kcal/mol, reaction energy -10.8 ± 0.6 kcal/mol
* ONCC=C=NC=S, Ea = 29.4 ± 0.6 kcal/mol, reaction energy 20.7 ± 0.6 kcal/mol
* O=C(/N=C\S)C1CN1, Ea = 35.7 ± 2.1 kcal/mol, reaction energy -31.8 ± 0.6 kcal/mol
* S[C@H]1N=C2ONC[C@H]21, Ea = 46.6 ± 0.6 kcal/mol, reaction energy 20.3 ± 0.6 kcal/mol